Calculated reaction path (gas phase, no zero-point energy; from a machine-learned potential, ±0.7 kcal/mol)

COC#CC(C)(C)CS → C=S.COC=C=C(C)C

Reactant (Å):
C -3.444 -1.512 -0.285
O -2.135 -2.069 -0.478
C -1.175 -1.215 -0.240
C -0.282 -0.434 -0.025
C 0.829 0.499 0.217
C 0.770 1.660 -0.777
C 0.736 1.047 1.646
C 2.162 -0.260 0.099
S 2.515 -1.005 -1.512
H -4.143 -2.294 -0.559
H -3.577 -1.233 0.757
H -3.575 -0.642 -0.925
H 1.594 2.351 -0.592
H -0.167 2.202 -0.662
H 0.843 1.298 -1.800
H 1.555 1.742 1.834
H -0.206 1.576 1.788
H 0.787 0.239 2.376
H 2.210 -1.031 0.866
H 2.982 0.439 0.273
H 1.458 -1.827 -1.519

Transition state (Å), 38 kcal/mol above it:
C -2.916 -1.546 -0.669
O -1.670 -2.154 -0.990
C -0.616 -1.448 -0.576
C -0.447 -0.396 0.166
C 0.491 0.604 0.394
C 0.488 1.749 -0.606
C 0.725 1.041 1.826
C 2.093 -0.334 0.038
S 2.239 -1.311 -1.341
H -3.690 -2.209 -1.043
H -3.004 -1.428 0.411
H -2.990 -0.570 -1.148
H 1.327 2.420 -0.419
H -0.431 2.325 -0.512
H 0.560 1.363 -1.621
H 1.683 1.553 1.918
H -0.056 1.739 2.126
H 0.708 0.192 2.505
H 2.231 -0.827 0.996
H 2.610 0.619 -0.040
H 0.400 -1.852 -0.934

Product (Å), at 15 kcal/mol:
C -2.753 -1.467 -0.344
O -1.645 -2.251 -0.743
C -0.443 -1.622 -0.615
C -0.244 -0.408 -0.155
C 0.022 0.805 0.274
C 0.067 1.987 -0.654
C 0.311 1.092 1.722
C 2.911 -0.682 -0.143
S 3.279 -1.516 -1.470
H -3.635 -2.081 -0.497
H -2.669 -1.187 0.707
H -2.818 -0.559 -0.947
H 1.054 2.455 -0.622
H -0.655 2.743 -0.339
H -0.148 1.698 -1.678
H 1.313 1.516 1.831
H -0.390 1.833 2.111
H 0.244 0.194 2.329
H 2.532 -1.165 0.752
H 3.029 0.396 -0.094
H 0.374 -2.251 -0.944

Changing bonds at start, saddle and product (Å; atoms numbered as listed): C5–C8 1.54, 1.89, 3.27; S9–H21 1.34, 1.96, 3.04; C3–H21 2.99, 1.15, 1.08